Computed reactions, easiest found (electronic energies, gas phase; reactants and products apart; closed-shell steps only; from a machine-learned potential, ±0.03 eV)

**CON(C)C=N.FC1CNC=N1**
* CON(C)[C@@H](N)[C@@H]1N=C(F)CN1, barrier 2.22 eV; energy change -0.51 eV
**C/C(Br)=C(/ON)C1N=N1**
* C=C(Br)[C@@]1(ON)[C@H]2NN21, barrier 1.84 eV; energy change 1.25 eV
**CC[C@@H]1N=C(CO)C[C@H]1C**
* CC[C@@H]1N[C@@]2(CO2)C[C@H]1C, barrier 1.91 eV; energy change 0.87 eV
* C=C.C[C@H]1C=N[C@@H](CO)C1, barrier 2.89 eV; energy change 1.36 eV
* CC.CC1C=NC(CO)=C1, barrier 3.48 eV; energy change 1.12 eV
* C/C=C\C(CO)/N=C/CC, barrier 4.25 eV; energy change 1.06 eV
* C=O.CC[C@@H]1N=CC[C@H]1C, barrier 4.37 eV; energy change 1.12 eV
**NOC/C(F)=C/O**
* C=C(F)CO.N=O, barrier 2.16 eV; energy change 1.13 eV
* F.NOC=C=CO, barrier 3.60 eV; energy change 1.08 eV
**CCPC(C)=O.S=C(Cl)C1CC1**
* C=C(OC(S)(Cl)C1CC1)PCC, barrier 1.56 eV; energy change 0.38 eV
* C=C(OSC(Cl)C1CC1)PCC, barrier 2.05 eV; energy change 0.69 eV
* CCP(Cl)C(C)=O.S=CC1CC1, barrier 2.15 eV; energy change -0.69 eV
**CC(C)(N)SF.S=C=C1CCO1**
* CC(C)([NH2+]/C([S-])=C1/CCO1)SF, barrier 0.10 eV; energy change -0.56 eV
* CC(C)(NC1(C=S)CCO1)SF, barrier 2.27 eV; energy change -1.14 eV
**CC(C)=C=C(C)/N=C\F**
* CC1=NC(F)C1=C(C)C, barrier 1.78 eV; energy change -0.44 eV
* F.[C-]#[N+]C(C)=C=C(C)C, barrier 2.20 eV; energy change 0.68 eV
* C=C(C)C#CC.N=CF, barrier 3.29 eV; energy change 0.72 eV
* CC#C/C(C)=N\C(C)F, barrier 3.36 eV; energy change -0.14 eV
**C[C@@](Cl)(CO)[C@]1(C)O[SiH2]1**
* C[C@@H]1O[SiH2]OC[C@@]1(C)Cl, barrier 1.01 eV; energy change -2.74 eV
* C=C(CO)C1(C)O[SiH2]1.Cl, barrier 1.75 eV; energy change 0.95 eV
* C=C([SiH2]O)C(C)(Cl)CO, barrier 2.01 eV; energy change -1.22 eV